Computed activation energies (gas phase, electronic energies; relative to separate molecules; closed-shell steps only; from a machine-learned potential)

**C=C=C1CBOC1=O**

| product | barrier (kJ/mol) |
|---|---|
| C#CC1=C(O)OBC1 | 218 ± 3 |
| B1Cc2ccoc2O1 | 288 ± 2 |
| C=CC(=C=O)CB=O | 328 ± 3 |


**CC(O)C=C=C=O**

| product | barrier (kJ/mol) |
|---|---|
| C[C@@H]1O[C@@H]1C=C=O | 177 ± 8 |
| C#CC=O.CC=O | 210 ± 1 |
| C#CC=O.C=CO | 260 ± 1 |
| CC1C=C=C(O)O1 | 281 ± 1 |
| C=CC=C=C=O.O | 297 ± 1 |
| CC1C=CC(=O)O1 | 317 ± 1 |
| C/C(O)=C\C#CO | 333 ± 2 |
| OC1=C=CC(O)C1 | 413 ± 1 |


**CC/C(=C/OC(=N)CO)NC**

| product | barrier (kJ/mol) |
|---|---|
| CCC(C=O)NC.N#CCO | 188 ± 3 |


**CNC(O)(Br)N=O**

| product | barrier (kJ/mol) |
|---|---|
| Br.CNC(=O)N=O | 59 ± 2 |
| Br.C/N=C(/O)N=O | 102 ± 3 |
| C=N.O/N=C(\O)Br | 170 ± 2 |


**C=C1C=NC1=O.C=NC1=C(Br)C1**

| product | barrier (kJ/mol) |
|---|---|
| C=C1C=N[C@@]12CN=C1C[C@@]1(Br)O2 | 131 ± 4 |
| C=NC1=C(Br)C2(C=NC2=O)CC1 | 211 ± 9 |


**CC(=C=C[SiH3])C(C)(N)C=N**

| product | barrier (kJ/mol) |
|---|---|
| C=C1/C(=C/[SiH3])[C@@H](N)[C@@]1(C)N | 227 ± 3 |
| CC1=C=C[SiH2]NCC1(C)N | 268 ± 3 |
| CC(=N)C=N.CC=C=C[SiH3] | 281 ± 9 |
| C=C(C=N)C(C)=C=C[SiH3].N | 286 ± 3 |


**C=C(C)C[O+]([BH2-]C)COC**

| product | barrier (kJ/mol) |
|---|---|
| C[BH2-]/[O+]=C\C(C)CCOC | 237 ± 3 |
| C[BH2-][O+]1COCCC(C)C1 | 417 ± 3 |


**C=CC(C)/C(C)=C(/N)O**

| product | barrier (kJ/mol) |
|---|---|
| C=CC(C)C(C)=C=O.N | 157 ± 3 |
| C=C[C@@H](C)[C@H](C)C(N)=O | 197 ± 3 |
| CC1=C(N)O[C@@H](C)[C@H]1C | 218 ± 3 |
| C[C@@H]1[C@@H](C)C1(C)C(=N)O | 252 ± 3 |


**CC(=S)CCl.CPOCF**

| product | barrier (kJ/mol) |
|---|---|
| CC(CCl)SP(C)OCF | 155 ± 3 |
| CP(OCF)C(C)(S)CCl | 166 ± 3 |
| C.CP(OCF)C(=S)CCl | 282 ± 3 |


**CBNC(F)/C=N/N**

| product | barrier (kJ/mol) |
|---|---|
| CB1NC(F)CN1N | 193 ± 2 |
| CB/N=C/C=N/N.F | 201 ± 2 |
| CB/N=C\C=N\N.F | 209 ± 3 |
| CBN=C/C=N/N.F | 238 ± 3 |
| CBNC(F)C#N.N | 252 ± 2 |
| CBN/C(F)=C\NN | 316 ± 2 |


**C[C@@H]1CCC[C@](Br)(N=N)O1**

| product | barrier (kJ/mol) |
|---|---|
| Br.CC1CCC=C(N=N)O1 | 166 ± 3 |
| Br.CC1CCCC2(N=N2)O1 | 192 ± 3 |
| CCCCCC(=O)Br.N#N | 262 ± 3 |
| CC(O)CC/C=C(\Br)N=N | 363 ± 3 |


**CC(N)c1ccsc1**

| product | barrier (kJ/mol) |
|---|---|
| C=Cc1ccsc1.N | 307 ± 2 |
| C.N=Cc1ccsc1 | 363 ± 9 |
| CC=N.c1ccsc1 | 424 ± 2 |
| N[C@@H]1C[C@H]2SCC=C12 | 454 ± 2 |